Calculated reaction path (electronic energies, gas phase; ±0.6 kcal/mol)

C/C=N/C(F)C(C)(C)F → C/C=N/C(F)=C(C)C.F (loss of hydrogen fluoride)

Reactant (Å):
C 2.8 1.1 1.0
C 1.3 1.1 1.0
N 0.7 -0.0 0.9
C -0.8 -0.0 0.9
F -1.3 1.2 1.1
C -1.4 -0.6 -0.4
C -1.1 0.3 -1.6
C -0.9 -2.0 -0.6
F -2.7 -0.6 -0.1
H 3.1 1.8 0.2
H 3.2 0.1 0.8
H 3.2 1.5 1.9
H 0.8 2.0 1.2
H -1.1 -0.6 1.8
H -1.5 1.3 -1.3
H -1.7 -0.1 -2.4
H -0.1 0.4 -1.8
H -1.1 -2.6 0.3
H 0.2 -2.0 -0.8
H -1.5 -2.4 -1.5

Transition state (Å), 64 kcal/mol above it:
C 2.9 0.3 1.9
C 1.6 0.8 1.4
N 0.8 -0.0 0.8
C -0.5 0.4 0.3
F -0.7 1.8 0.4
C -1.0 -0.2 -0.8
C -1.9 0.6 -1.7
C -0.5 -1.5 -1.2
F -2.5 -0.9 0.4
H 3.7 0.9 1.5
H 3.0 -0.7 1.7
H 2.9 0.5 3.0
H 1.3 1.8 1.6
H -1.4 -0.2 0.9
H -2.5 1.3 -1.1
H -2.6 -0.1 -2.2
H -1.3 1.1 -2.4
H -0.1 -2.1 -0.4
H 0.3 -1.4 -1.9
H -1.3 -2.1 -1.7

Product (Å), at 9 kcal/mol:
C 2.5 0.1 2.5
C 1.4 0.7 1.6
N 0.9 0.1 0.7
C -0.1 0.6 -0.1
F -0.4 1.9 0.2
C -0.7 0.0 -1.1
C -1.8 0.7 -1.9
C -0.3 -1.3 -1.6
F -2.5 -1.2 1.0
H 3.4 0.7 2.5
H 2.7 -0.9 2.2
H 2.1 0.1 3.5
H 1.1 1.7 1.9
H -1.8 -0.7 0.6
H -2.0 1.7 -1.5
H -2.7 0.1 -1.9
H -1.4 0.8 -3.0
H 0.5 -1.8 -1.0
H 0.1 -1.3 -2.6
H -1.2 -2.0 -1.6

Changing bonds at start, saddle and product (Å; atoms numbered as listed): C4–H14 1.09, 1.29, 2.30; C6–F9 1.40, 2.01, 3.07; F9–H14 2.52, 1.31, 0.93


N/C(F)=C/[SiH3] → N=C(F)C[SiH3] ([1,3] hydrogen shift)

Reactant (Å):
N -1.6 1.6 -0.0
C -0.8 0.5 0.1
F -1.5 -0.5 0.7
C 0.4 0.3 -0.2
Si 1.3 -1.3 0.2
H -1.2 2.3 -0.7
H -2.6 1.5 -0.1
H 0.9 1.1 -0.8
H 0.9 -2.4 -0.7
H 1.1 -1.7 1.6
H 2.7 -1.1 -0.1

Transition state (Å), 62 kcal/mol above it:
N -1.8 1.1 -0.3
C -0.8 0.4 -0.7
F -0.9 -0.2 -1.9
C 0.3 0.4 0.2
Si 1.2 -1.1 0.6
H -1.0 1.1 0.7
H -2.5 1.5 -1.0
H 0.8 1.3 0.2
H 2.0 -0.9 1.9
H 0.3 -2.3 0.8
H 2.2 -1.5 -0.4

Product (Å), at -7 kcal/mol:
N -2.0 0.7 -0.5
C -0.8 0.7 -0.7
F -0.2 0.5 -1.9
C 0.3 0.6 0.4
Si 0.9 -1.1 0.7
H -0.2 1.0 1.3
H -2.5 0.7 -1.4
H 1.1 1.3 0.1
H 1.9 -1.0 1.8
H -0.2 -2.0 1.1
H 1.5 -1.7 -0.5

Changing bonds at start, saddle and product (Å; atoms numbered as listed): N1–H6 1.01, 1.28, 2.59; C4–H6 2.67, 1.56, 1.09


C=CN1O[C@@H](O)[C@]1(C)ON → C=C/N=C(/C)ON.O=CO (retro-[2+2] cycloaddition)

Reactant (Å):
C 2.5 -1.1 -0.6
C 1.8 -0.5 0.4
N 1.0 0.6 0.1
O 0.8 1.4 1.3
C -0.7 1.2 1.3
O -1.4 2.3 1.2
C -0.5 0.3 0.1
C -1.2 0.8 -1.2
O -0.9 -1.0 0.4
N -0.8 -1.9 -0.7
H 3.1 -2.0 -0.3
H 2.4 -0.8 -1.6
H 1.9 -0.7 1.4
H -1.0 0.6 2.2
H -1.5 2.7 2.0
H -2.2 0.6 -1.1
H -1.0 1.9 -1.3
H -0.8 0.3 -2.0
H 0.0 -2.5 -0.5
H -1.6 -2.5 -0.6

Transition state (Å), 31 kcal/mol above it:
C 1.8 -1.6 0.9
C 2.0 -0.3 0.3
N 1.2 0.6 -0.1
O 0.2 1.6 1.7
C -0.8 0.8 1.3
O -2.0 1.4 1.2
C -0.3 0.4 -0.2
C -0.8 1.3 -1.2
O -0.7 -0.9 -0.3
N -0.3 -1.4 -1.6
H 2.6 -2.2 1.2
H 0.8 -1.9 1.0
H 3.1 -0.0 0.3
H -0.8 -0.1 1.9
H -2.3 1.5 2.1
H -1.9 1.2 -1.3
H -0.6 2.3 -1.0
H -0.4 1.1 -2.2
H 0.3 -2.2 -1.4
H -1.1 -1.8 -2.0

Product (Å), at -53 kcal/mol:
C 1.2 -1.7 1.5
C 1.8 -0.9 0.7
N 1.2 0.2 0.0
O -0.9 2.6 2.7
C -0.7 1.5 2.3
O -1.6 0.7 1.7
C 0.4 0.1 -0.9
C -0.2 1.3 -1.6
O 0.1 -1.2 -1.4
N -0.8 -1.2 -2.4
H 1.7 -2.5 2.1
H 0.1 -1.6 1.7
H 2.9 -1.0 0.6
H 0.3 1.0 2.3
H -2.4 1.2 1.7
H -1.3 1.2 -1.4
H 0.2 2.2 -1.1
H -0.0 1.3 -2.6
H -0.4 -1.8 -3.1
H -1.6 -1.8 -2.1

Changing bonds at start, saddle and product (Å; atoms numbered as listed): N3–O4 1.48, 2.34, 4.12; C5–C7 1.52, 1.54, 3.64